Ring opening: 10 computed examples (electronic energies, gas phase)

reaction energy, barrier in eV
NC1=C=NC(F)=C1 → [C-]#[N+]/C(F)=C\[C]N: 0.07 ± 0.09, 0.48 ± 0.09
C=CC1=C=NC(C)(O)O1 → C=C[C-](C#N)/[O+]=C(\C)O: -0.62 ± 0.09, 0.66 ± 0.09
CC(=S)C1CNO1 → C/C([S-])=C/C[NH+]=O: 0.41 ± 0.09, 1.28 ± 0.09
C=C1NC(C)=C1CC → C=C=C(CC)C(C)=N: -0.23 ± 0.03, 1.43 ± 0.02
CC1(C)N=C(Br)C1(C)S → CC(C)=N/C(Br)=C(\C)S: -0.16 ± 0.03, 1.48 ± 0.03
CCC1CN=C1SC#N → C=N/C(=C\CC)SC#N: -0.10 ± 0.03, 1.69 ± 0.03
F[C@@H]1CN[C@@H]2N[C@@H]21 → FC1[CH-][NH+]=CNC1: 0.53 ± 0.02, 1.69 ± 0.02
N=C(O)C1(CN)OP1 → N=C(O)/C(CN)=[PH+]/[O-]: -0.38 ± 0.02, 1.86 ± 0.09
C1=C2NCSNC2O1 → C=[NH+]C1=COC1N[S-]: 1.92 ± 0.09, 2.08 ± 0.09
OC[C@@H]([SiH3])CN1C[C@H]1O → [CH2-]/[N+](=C\O)CC([SiH3])CO: 1.07 ± 0.03, 2.32 ± 0.03